Isomers, calculated energies in eV (gas phase, electronic energies; best shapes found; machine-learned potential, ±0.03 eV)

C[C@@H]1C[C@@H](N)C/C1=N\N  0.00
C[C@@H]1C[C@@H](N)C[C@H]1N=N  0.38
CC(C)C(CC=N)N=N  0.88
C=CCC(N)C/C=N/N  0.98

CP1C[C@@H]2S[C@@H]21  0.00
C/P=C/C=C/S  0.12
CP1C=CC1S  0.16
C/P=C/CC=S  0.33
CP1[C@@H]2[C@H](S)[C@@H]21  0.98

CC(=O)OC(C)/C=C/Cl  0.00
CC/C(=C/Cl)OC(C)=O  0.06
C=CC(Cl)COC(C)=O  0.06
CC(=O)[C@H](Cl)[C@H](C)C=O  0.13
CC(=O)O[C@@H]1[C@@H](C)[C@H]1Cl  0.44
C=C(O)O[C@@H]1[C@@H](C)[C@H]1Cl  1.50

O=CNC(=O)C(Cl)(Cl)CO  0.00
O=C/C(=[NH+]/[O-])C(Cl)(Cl)CO  2.63
O[C@@H]1OCC(Cl)(Cl)[C@]12NO2  3.03
O=CC1(C(Cl)(Cl)CO)NO1  3.14
OCC(Cl)(Cl)[C@@]12ON1[C@@H]2O  4.17